Computed reactant, transition state and product (electronic energies, gas phase; machine-learned potential, ±0.6 kcal/mol)

CN1CCC1(C)CBr → CN1CCCC1(C)Br

Start (Å)
C 2.0 -0.3 -0.3
N 0.8 0.5 -0.3
C 0.6 1.4 0.9
C -0.9 1.1 0.7
C -0.6 -0.1 -0.2
C -0.6 -1.4 0.6
C -1.3 -0.1 -1.5
Br -0.6 -1.4 -2.8
H 2.9 0.3 -0.4
H 1.9 -1.0 -1.2
H 2.1 -0.9 0.6
H 1.0 0.9 1.8
H 0.9 2.4 0.8
H -1.5 0.9 1.6
H -1.4 1.9 0.2
H -0.1 -1.3 1.5
H -0.1 -2.2 0.0
H -1.7 -1.7 0.8
H -1.2 0.9 -2.0
H -2.4 -0.4 -1.3

Saddle point (Å), 55.0 kcal/mol above the start
C 2.1 -0.4 -0.0
N 0.9 0.4 -0.3
C 0.5 1.4 0.7
C -1.0 1.3 0.6
C -0.4 -0.3 -0.3
C -0.6 -1.6 0.4
C -1.4 0.3 -1.1
Br -0.8 -1.4 -3.0
H 2.9 0.3 -0.1
H 2.2 -1.2 -0.8
H 2.1 -0.8 1.0
H 0.9 1.3 1.7
H 0.8 2.4 0.3
H -1.5 0.8 1.5
H -1.6 2.1 0.3
H -0.1 -1.6 1.4
H -0.1 -2.4 -0.3
H -1.6 -1.9 0.4
H -1.1 1.1 -1.8
H -2.4 -0.1 -1.0

Product (Å), -18.2 kcal/mol from the start
C 2.0 -0.4 -0.3
N 0.8 0.3 -0.5
C 0.5 1.2 0.6
C -1.1 1.4 0.5
C -0.4 -0.5 -0.7
C -0.6 -1.7 0.3
C -1.5 0.5 -0.6
Br -0.3 -1.3 -2.5
H 2.8 0.4 -0.4
H 2.2 -1.1 -1.1
H 2.1 -0.9 0.6
H 0.7 0.8 1.6
H 1.0 2.1 0.5
H -1.5 1.2 1.5
H -1.3 2.5 0.3
H -0.6 -1.3 1.3
H 0.3 -2.4 0.2
H -1.5 -2.2 0.1
H -1.6 1.0 -1.5
H -2.5 0.0 -0.4

Changing bonds at start, saddle and product (Å; atoms numbered as listed): C4–C5 1.55, 1.93, 2.39; C7–Br8 1.95, 2.68, 2.88; C4–C7 2.55, 1.97, 1.54; C5–Br8 2.90, 2.98, 1.98